Calculated reaction energies (gas phase, electronic energies; products apart, ions in contact; closed-shell steps only)

C#CC(O[PH:1]C)/[C:2](Cl)=[N:3]/CC>>C#C[C@H]1O[P:1](C)[N:3](CC)[C@@H:2]1Cl
broken P1–H4; formed P1–N3, C2–H4
reaction energy -24.2 ± 0.8 kcal/mol


C/[S+]=[C:1](/CC1CCC1)O[BH3-:2]>>CS[CH:1](CC1CCC1)O[BH2:2]
broken B2–H3; formed C1–H3
reaction energy -27.4 ± 0.7 kcal/mol

[BH3-]O/C(C[CH:1]1[CH2:2][CH2:3][CH2:4]1)=[S+]\C>>[BH3-]O/C(C[CH:1]=[CH2:4])=[S+]\C.[CH2:2]=[CH2:3]
broken C1–C2, C3–C4
reaction energy 23.5 ± 0.7 kcal/mol

[BH3-][O:2]/C(=[S+]\C)[CH2:1]C1CCC1>>[BH3-][OH+:2]/C(SC)=[CH:1]\C1CCC1
broken C1–H3; formed O2–H3
reaction energy 24.5 ± 0.7 kcal/mol


C[N:1](C1CC1)[O:2][NH:3]O>>C[NH:1]C1CC1.O[N:3]=[O:2]
broken N1–O2, N3–H4; formed N1–H4
reaction energy -31.4 ± 0.6 kcal/mol


CC/C(=C(\F)[OH:3])[CH2:1][OH:2]>>CCC(C(F)=[O:3])=[CH2:1].[OH2:2]
broken C1–O2, O3–H4; formed O2–H4
reaction energy -11.0 ± 0.6 kcal/mol

CC/C(CO)=[C:1](/[OH:2])[F:3]>>CCC(CO)=[C:1]=[O:2].[FH:3]
broken C1–F3, O2–H4; formed F3–H4
reaction energy 11.1 ± 0.6 kcal/mol


[O-][CH2:1][F:2]>>O=[CH2:1].[F-:2]
broken C1–F2
reaction energy 4.0 ± 0.2 kcal/mol

F[CH2:1][O-:2]>>F[CH-:1][OH:2]
broken C1–H3; formed O2–H3
reaction energy 45.3 ± 0.2 kcal/mol


C/C(C=[CH2:1])=[CH:2]\[SiH2]O>>CC1=C[CH2:1][CH:2]1[SiH2]O
formed C1–C2
reaction energy 9.5 ± 0.5 kcal/mol

C/C(C=[CH2:1])=C\[SiH2:2]O>>CC(=C/[CH3:1])/C=[SiH:2]\O
broken Si2–H3; formed C1–H3
reaction energy 18.3 ± 0.5 kcal/mol

C/C(C=[CH2:1])=[CH:2]\[SiH2][OH:3]>>C/C(=C/[CH3:1])[CH:2]1[SiH2][O:3]1
broken O3–H4; formed C1–H4, C2–O3
reaction energy 33.5 ± 0.5 kcal/mol